Computed reactions, easiest found (gas phase, electronic energies; relative to the pair in contact; products in contact; from a machine-learned potential, ±3 kJ/mol)

product, reaction energy, barrier (kJ/mol)

Reactions of C#CCCOP(=O)([O-])O.F
C#CCCF.O=P([O-])(O)O	59	221
O=P(O)(O)OCF.[CH-]=C=C	303	353